Computed reactant, transition state and product (electronic energies, gas phase; from a machine-learned potential, ±0.4 kcal/mol)

C=C1OCC[C@@H](C)[C@@H]1C → C=C[C@@H](C)[C@H](C)C(C)=O

Start (Å)
C -2.24 0.51 1.44
C -0.96 0.51 1.06
O -0.21 1.63 1.29
C 0.97 1.76 0.50
C 0.67 1.33 -0.92
C 0.37 -0.18 -0.96
C 1.62 -0.98 -1.28
C -0.23 -0.63 0.40
C -1.07 -1.88 0.25
H -2.67 1.39 1.90
H -2.85 -0.37 1.33
H 1.25 2.80 0.56
H 1.78 1.16 0.93
H 1.52 1.56 -1.57
H -0.19 1.90 -1.27
H -0.39 -0.37 -1.72
H 1.98 -0.75 -2.29
H 1.44 -2.05 -1.23
H 2.42 -0.74 -0.58
H 0.62 -0.86 1.06
H -1.39 -2.26 1.22
H -1.95 -1.68 -0.35
H -0.49 -2.67 -0.24

Saddle point (Å), 59.2 kcal/mol above the start
C -1.95 0.98 0.55
C -0.84 0.45 1.21
O -0.08 1.22 1.88
C 1.20 1.81 0.23
C 0.44 1.22 -0.80
C 0.38 -0.30 -0.78
C 1.71 -0.98 -1.08
C -0.19 -0.78 0.61
C -1.08 -2.00 0.46
H -2.32 1.95 0.86
H -2.62 0.35 -0.02
H 1.30 2.88 0.29
H 1.86 1.23 0.85
H 0.42 1.73 -1.76
H -0.75 1.44 -0.44
H -0.35 -0.61 -1.54
H 2.05 -0.73 -2.09
H 1.61 -2.07 -1.02
H 2.47 -0.67 -0.37
H 0.65 -1.02 1.26
H -1.43 -2.36 1.42
H -1.96 -1.78 -0.15
H -0.54 -2.81 -0.03

Product (Å), -1.6 kcal/mol from the start
C -2.12 0.90 0.56
C -0.90 0.43 1.31
O -0.69 0.78 2.45
C 1.45 2.00 0.05
C 1.01 1.23 -0.94
C 0.38 -0.14 -0.82
C 1.30 -1.16 -1.50
C 0.05 -0.53 0.62
C -0.56 -1.93 0.71
H -2.77 1.44 1.24
H -2.65 0.06 0.12
H 1.91 2.95 -0.17
H 1.38 1.72 1.09
H 1.13 1.58 -1.96
H -1.81 1.56 -0.25
H -0.55 -0.12 -1.39
H 1.60 -0.81 -2.48
H 0.81 -2.12 -1.62
H 2.20 -1.30 -0.90
H 0.97 -0.52 1.21
H -0.88 -2.14 1.73
H -1.43 -2.03 0.05
H 0.16 -2.69 0.43

Bond lengths, start to saddle to product (Å; atoms in order): O3–C4 1.43, 2.18, 3.45; C5–H15 1.09, 1.26, 2.92; C1–H15 3.68, 1.62, 1.09